Isomers, calculated energies in kcal/mol (gas phase, no zero-point energy; best shapes found; from a machine-learned potential)

CC1C=C(NC=O)C1 < CC1=CC(N)(C=O)C1 < C=C1C=C(NCO)C1 < C=C1C=C(C(N)O)C1 < C=C(C)CC1=NC1O < C=C(C)/C=C1/NC1O < CC1=C[C@]2(C1)N[C@H]2O
0.0, 13.1 ± 0.6, 21.7 ± 0.6, 22.4 ± 0.6, 29.6 ± 0.6, 32.4 ± 0.6, 33.9 ± 0.6

CP(C)/C=C/C(O)CF < CP(C)C(O)/C=C\CF < CP(C)C[C@H]1O[C@H]1CF
0.0, 3.8 ± 0.6, 11.3 ± 0.6

C[C@H]1CCO[C@@H]([O+](C)[B-](F)(F)F)O1 < CC(=O)CCOC[O+](C)[B-](F)(F)F < C=C(O)CCOC[O+](C)[B-](F)(F)F
0.0, 0.7 ± 0.9, 12.6 ± 0.9

O=S([O-])OO < O=S(O)O[O-] ≈ [O-]S1(O)OO1
0.0, 31.9 ± 0.4, 31.9 ± 0.4

C=N/C(C)=C(/C)C(O)Br < CC1=NC[C@]1(C)[C@H](O)Br < C/N=C(C)\C(C)=C(\O)Br < CC(=N/CO)/C(C)=C/Br
0.0, 2.6 ± 0.6, 4.1 ± 0.6, 4.8 ± 0.6

CCC1=NC(C)CC(N[SiH3])=C1 < CCC1=CC(N[SiH3])CC(C)=N1 < CCC1=NC(C)CC/C1=N\[SiH3] < CCC1=N[C@H](C)C=C[C@H]1N[SiH3] < CCC1=N[C@H](C)C[C@@H]2[C@H]1N2[SiH3]
0.0, 7.5 ± 0.8, 8.1 ± 0.8, 12.7 ± 0.8, 22.4 ± 0.8

OC1CCOC1 < C=CC(O)CO < C[C@H]1OC[C@@H]1O < C[C@H]1O[C@@H]1CO < CC1[C@H](O)[C@H]1O < C[C@H]1O[C@H]1CO
0.0, 7.7 ± 0.2, 15.2 ± 0.2, 15.4 ± 0.2, 17.0 ± 0.2, 17.6 ± 0.2

C/C=C1/C=NOC1 < C=CC(=C)/C=N/O < C=CC(C)C#[N+][O-] < C=C1/C(=N\O)C1C < C=C1[C@H](C)[C@@H]1N=O < CC1C=C1CN=O
0.0, 11.0 ± 0.5, 21.8 ± 0.5, 42.0 ± 0.5, 45.1 ± 0.5, 61.7 ± 0.5

N#CS[C@H]1CC[C@@H]2CC[C@@H]21 < S=C=NC/C=C/C1CCC1 < C=CC(SC#N)C1CCC1
0.0, 16.1 ± 0.7, 19.5 ± 0.7

O=C(F)C1=CB1O < O=C(F)C#CBO < O=C(F)/C=C1\BO1 < [O+]#CC#C[BH-](O)F < O=C1C(F)=C1BO < OC(F)=C=C1BO1
0.0, 0.4 ± 0.5, 19.4 ± 0.5, 22.4 ± 0.5, 29.4 ± 0.5, 60.4 ± 0.5